Computed reactions, easiest found (electronic energies, gas phase; products apart; from a machine-learned potential, ±0.6 kcal/mol)

# CC/N=C(\N)C(=N)NO
- CC/N=C([NH-])/C(N)=[NH+]/O: barrier 26.7 kcal/mol, ΔE = 21.9 kcal/mol  ([1,4] hydrogen shift)
- CC/N=C(N)/C(N)=N\O: barrier 55.8 kcal/mol, ΔE = -3.2 kcal/mol  ([1,3] hydrogen shift)
- C.C=NC(=N)C(=N)NO: barrier 71.3 kcal/mol, ΔE = 28.8 kcal/mol  (loss of methane)